[4+2] cycloaddition, calculated barrier (gas phase, no zero-point energy; relative to separate molecules; closed-shell steps only; machine-learned potential, ±0.8 kcal/mol)

(barrier; kcal/mol)
C/C(Cl)=C/[SiH3].N#Cc1ccco1>>C[C@]1(Cl)N=C=C2OC=C[C@H]2[C@H]1[SiH3]  56.1
CC(C)=NC=O.N#CC1=CCS1>>CC(C)=N[C@H]1N=C=C2SC[C@@H]2O1  47.8
C=C/N=N/N.CC1=CN=NC1>>C[C@]12CN=N[C@H]1CC=NN2N  23.5
C=C/N=N/N.CC1=CN=NC1>>C[C@]12C=NN(C[C@H]1/N=N/N)C2  22.2
C/C(Cl)=C/[SiH3].N#Cc1ccco1>>C[C@]1(Cl)[C@@H]([SiH3])N=C=C2OC=C[C@@H]21  56.8
C#CN=C.C=C=C/C=N\C>>C=C=CC1C=C=NCN1C  7.7